Computed activation energies (electronic energies, gas phase; ±3 kJ/mol)

reaction, barrier (kJ/mol)
CNC(CC=S)(N=O)B(C)O>>CN/C(CC=S)=[N+](/[O-])B(C)O  70
CNC(CC=S)(N=O)B(C)O>>CNC1(B(C)O)C=CSN1O  151
CNC(CC=S)(N=O)B(C)O>>CN[C@]1(N=O)C[C@H](S)OB1C  161
CNC(CC=S)(N=O)B(C)O>>C/N=C(\CC=S)B(C)O.N=O  162
CNC(CC=S)(N=O)B(C)O>>CNC(/C=C/S)(N=O)B(C)O  250